Computed reactions, easiest found (electronic energies, gas phase; products apart; ±0.6 kcal/mol)

{"reactant": "C[C@@H](O)[C@H](N)[C@@H](N)Cl", "reactions_kcal_mol": [{"product": "C[C@@H](O)[C@H](N)C=N.Cl", "barrier": 28, "reaction_energy": 21, "type": "loss of hydrogen chloride"}, {"product": "CC(O)C=N.NCCl", "barrier": 110, "reaction_energy": 23}]}